Lowest calculated barriers found (gas phase, electronic energies; products apart; machine-learned potential)

CC(N)(Cl)OC(=O)F
- CC(=N)Cl.O=C(O)F: Ea = 66 ± 2 kJ/mol; energy change 40 ± 2 kJ/mol
- CC(=N)OC(=O)F.Cl: Ea = 116 ± 2 kJ/mol; energy change 51 ± 2 kJ/mol  (loss of hydrogen chloride)
- C=C(N)Cl.O=C(O)F: Ea = 120 ± 2 kJ/mol; energy change 80 ± 2 kJ/mol
N#CO[C@@](F)(Cl)[C@](N)(Br)C[SiH3]
- Br.N#COC(F)(Cl)C(=N)C[SiH3]: Ea = 132 ± 3 kJ/mol; energy change 70 ± 3 kJ/mol  (loss of hydrogen bromide)
- C#N.N[C@@]1(Br)C[SiH2]O[C@@]1(F)Cl: Ea = 208 ± 3 kJ/mol; energy change -180 ± 3 kJ/mol  (loss of hydrogen cyanide)
- N[C@@](Br)(C[SiH3])[C@](F)(Cl)N=C=O: Ea = 236 ± 4 kJ/mol; energy change -118 ± 3 kJ/mol  ([1,3] shift of a group)
- N[C@@]1(Br)C/C(=N\[SiH3])O[C@@]1(F)Cl: Ea = 242 ± 3 kJ/mol; energy change -151 ± 3 kJ/mol
- N=C1N[C@@](Br)(C[SiH3])[C@](F)(Cl)O1: Ea = 251 ± 3 kJ/mol; energy change -116 ± 3 kJ/mol
- N#CCl.NC(Br)(C[SiH3])C(=O)F: Ea = 251 ± 3 kJ/mol; energy change -37 ± 3 kJ/mol
O/C(=C\CC1C=N1)SCCl
- O=C(SCCl)[C@@H]1C[C@@H]2N[C@@H]21: Ea = 77 ± 3 kJ/mol; energy change -86 ± 3 kJ/mol
- [C-]#[N+]CC/C=C(\O)SCCl: Ea = 177 ± 3 kJ/mol; energy change -94 ± 3 kJ/mol
- O=C=CCC1C=N1.SCCl: Ea = 214 ± 3 kJ/mol; energy change 76 ± 3 kJ/mol
- O=C(SCCl)C1CCC=N1: Ea = 236 ± 9 kJ/mol; energy change -234 ± 3 kJ/mol